[1,5] shift of a group, calculated barrier and reaction energy (gas phase, no zero-point energy; closed-shell steps only)

(barrier, reaction energy; kcal/mol)
- C=C1B/C1=N\C(=O)Cl → C=C=C1BOC(Cl)=N1: 8 ± 1, -61 ± 1
- C/C=C(\C)[Si]1(C)N=CC=CN1 → C/C=C(\C)[Si]1=NC=CC(C)N1: 81 ± 1, 37 ± 1
- CCC1=C(CF)CC(C)C=N1 → CCC1=NC=CCC1(C)CF: 63 ± 1, -1 ± 1
- CC1=C(C(=O)F)CO1 → CC(=O)C1=C(F)OC1: 43 ± 1, 16 ± 1
- CNS/C(N=C=N)=N/CCl → C=N/C(=N\C(=N)Cl)SNC: 32 ± 1, 3 ± 1
- C=C1CCCN1CSC → CCC1=[N+](C[S-])CCC1: 68 ± 1, 10 ± 1
- O=C1CC(F)=C2SCN12 → FC1=C([S-])[N+]2=C(C1)OC2: 67 ± 1, 52 ± 1
- CC#C/C=[O+]\[B-](F)(F)F → CC(F)=C=COB(F)F: 42 ± 1, 12 ± 1
- C=C/N=C(/C)C(O)OC → COC/C=N\C(C)=C\O: 59 ± 1, 9 ± 1
- C=C(Br)/C(F)=N\C#CCl → C=C=C(F)N=C=C(Cl)Br: 54 ± 1, 14 ± 1
- O=C=C=C(N=O)N1CC1 → C=[N+]1CON=C1C#C[O-]: 49 ± 2, -9 ± 1